Calculated relative energies of isomers, kcal/mol (gas phase, no zero-point energy; best shapes found; from a machine-learned potential, ±0.5 kcal/mol)

isomer,energy
FCC1CCN=N1,0.0
FC1CCN=NC1,5.4
FCC1CC=[NH+][N-]1,21.4
FC[C-]1CCN=[NH+]1,22.6

isomer,energy
C[C@@H]1SCCSN(C)[C@@H]1CBr,0.0
CC[C@@]1(CBr)[C@H](S)CSN1C,1.3
C/C=C(/CBr)N(C)SCCS,12.3